Computed reactions, easiest found (electronic energies, gas phase; reactants and products apart; ±3 kJ/mol)

Reactions of CC(=O)NCC(=O)F.O=CO
* CC(O)(NCC(=O)F)OC=O, Ea = 40 kJ/mol   reaction energy 17 kJ/mol  (addition)
* CC(=O)NCC(O)(F)OC=O, Ea = 56 kJ/mol   reaction energy -16 kJ/mol  (addition)
* C/C(=N/CC(=O)F)OC(O)O, Ea = 204 kJ/mol   reaction energy 70 kJ/mol  (addition)
* CC(=O)N/C=C(\O)F.O.[C-]#[O+], Ea = 284 kJ/mol   reaction energy 111 kJ/mol  (loss of water)
* CC(=O)NCC(O)(F)C(=O)O, Ea = 327 kJ/mol   reaction energy -31 kJ/mol  (addition)


Reactions of O=C(F)Cc1ccncc1.O=CO
* O=COC1C=C(CC(=O)F)C=CN1, Ea = 63 kJ/mol   reaction energy 30 kJ/mol  (addition)
* F.O=COC(=O)Cc1ccncc1, Ea = 172 kJ/mol   reaction energy 26 kJ/mol
* OC(O)O/C(F)=C/c1ccncc1, Ea = 175 kJ/mol   reaction energy 90 kJ/mol  (addition)
* O=C(F)CC1=C[C@H]2N=C[C@@H]1[C@H](O)O2, Ea = 196 kJ/mol   reaction energy 112 kJ/mol  ([4+2] cycloaddition)
* O=COC1(CC(=O)F)C=CN=CC1, Ea = 206 kJ/mol   reaction energy 79 kJ/mol  (addition)
* O=COC1CC(CC(=O)F)=CC=N1, Ea = 220 kJ/mol   reaction energy 58 kJ/mol  (addition)
* O=C(F)CC1=CCN=CC1C(=O)O, Ea = 231 kJ/mol   reaction energy 22 kJ/mol  (addition)


Reactions of O=CCC(=O)F.O=CO
* O=COC(O)CC(=O)F, Ea = 32 kJ/mol   reaction energy -64 kJ/mol  (addition)
* O=CCC(O)(F)OC=O, Ea = 52 kJ/mol   reaction energy -18 kJ/mol  (addition)
* O=C/C=C(\F)OC(O)O, Ea = 164 kJ/mol   reaction energy 75 kJ/mol  (addition)


Reactions of CCC(=O)F.O=CO
* CCC(O)(F)OC=O, Ea = 57 kJ/mol   reaction energy -13 kJ/mol  (addition)
* CCC(=O)OC=O.F, Ea = 145 kJ/mol   reaction energy 33 kJ/mol
* CC[C@@]1(F)O[C@@H](O)O1, Ea = 180 kJ/mol   reaction energy 61 kJ/mol  ([2+2] cycloaddition)
* C/C=C(/F)OC(O)O, Ea = 191 kJ/mol   reaction energy 108 kJ/mol  (addition)